Computed reactant, transition state and product (gas phase, no zero-point energy; ±2 kJ/mol)

CO[C@H]1N[C@@H]1C → C[CH-]/[NH+]=C/OC (ring opening)

15
reactant, positions in Å
C -0.106 0.629 -0.805
N -0.625 1.627 0.164
C -0.365 0.279 0.605
C -1.037 0.255 -1.919
O 0.718 0.129 1.460
C 1.198 -1.203 1.461
H 0.946 0.712 -1.053
H 0.134 2.212 0.494
H -1.236 -0.309 0.883
H -2.052 0.149 -1.538
H -1.047 1.027 -2.688
H -0.736 -0.685 -2.380
H 0.423 -1.900 1.789
H 1.541 -1.495 0.465
H 2.030 -1.241 2.157

15
transition state, 176 kJ/mol above the reactant
C -0.069 0.536 -1.399
N -0.207 1.039 -0.123
C 0.002 -0.055 0.621
C -1.131 0.773 -2.418
O 0.973 -0.021 1.573
C 1.095 -1.233 2.297
H 0.891 0.121 -1.661
H -0.257 1.999 0.194
H -0.674 -0.894 0.600
H -2.067 0.268 -2.163
H -1.363 1.842 -2.495
H -0.818 0.424 -3.399
H 0.137 -1.532 2.726
H 1.466 -2.029 1.649
H 1.806 -1.053 3.096

15
product, 123 kJ/mol relative to the reactant
C -0.281 0.179 -1.766
N -0.045 0.287 -0.445
C 0.415 -0.609 0.442
C -1.282 1.087 -2.392
O 1.137 -0.037 1.470
C 1.013 -0.764 2.679
H -0.023 -0.770 -2.213
H -0.239 1.191 -0.033
H 0.748 -1.567 0.056
H -2.314 0.729 -2.299
H -1.242 2.078 -1.933
H -1.074 1.213 -3.453
H -0.031 -0.820 2.993
H 1.405 -1.777 2.566
H 1.599 -0.235 3.424

Bond lengths, start to saddle to product (Å; atoms in order): C1–C3 1.48, 2.11, 2.45


COC[C@H]1N[C@@H]1C(=O)O → COC/C=N\C=C(O)O

18
reactant, positions in Å
C 0.189 0.245 0.390
N 1.408 0.860 -0.111
C 0.135 1.558 -0.309
C -0.286 -0.980 -0.321
O 0.276 -2.103 0.313
C -0.106 -3.298 -0.328
C -0.128 2.738 0.548
O 0.437 2.970 1.586
O -1.083 3.531 0.033
H 0.025 0.268 1.460
H 1.888 1.315 0.661
H -0.228 1.615 -1.325
H 0.027 -0.929 -1.371
H -1.382 -1.036 -0.288
H 0.344 -4.119 0.222
H 0.247 -3.322 -1.363
H -1.195 -3.417 -0.326
H -1.202 4.259 0.655

18
transition state, 278 kJ/mol above the reactant
C 0.635 0.071 0.526
N 1.537 0.931 0.064
C 0.328 1.552 -0.469
C -0.137 -0.954 -0.287
O 0.292 -2.203 0.208
C -0.327 -3.269 -0.475
C -0.169 2.545 0.335
O 0.422 2.857 1.482
O -1.171 3.344 -0.018
H 0.550 -0.144 1.604
H 1.230 2.287 1.460
H -0.035 1.443 -1.481
H 0.100 -0.851 -1.351
H -1.220 -0.847 -0.147
H 0.038 -4.191 -0.032
H -0.074 -3.256 -1.539
H -1.415 -3.225 -0.372
H -1.217 4.064 0.620

18
product, 42 kJ/mol relative to the reactant
C 0.750 -0.339 0.830
N 0.629 0.930 0.921
C -0.236 1.626 0.080
C 0.023 -1.213 -0.146
O 0.397 -2.545 0.106
C -0.213 -3.432 -0.802
C -0.261 2.957 0.285
O 0.487 3.559 1.216
O -1.026 3.800 -0.414
H 1.432 -0.842 1.505
H 0.981 2.831 1.636
H -0.852 1.174 -0.684
H 0.280 -0.927 -1.175
H -1.064 -1.089 -0.037
H 0.112 -4.435 -0.542
H 0.087 -3.210 -1.831
H -1.304 -3.376 -0.736
H -0.855 4.688 -0.084

Bond lengths, start to saddle to product (Å; atoms in order): C1–C3 1.49, 1.81, 2.32; N2–H11 1.02, 1.97, 2.06; O8–H11 2.39, 0.99, 0.97